Calculated relative energies of isomers, kcal/mol (electronic energies, gas phase; best shapes found; machine-learned potential)

| isomer | energy |
|---|---|
| CC1=NN2SNC1S2 | 0.0 |
| C[C@H]1N=NS[C@@H]1N=S | 1.1 ± 2.1 |
| CC1C2N=S3N(S2)N13 | 9.6 ± 2.1 |
| C=C/N=N\S/C=N/S | 11.3 ± 2.1 |

| isomer | energy |
|---|---|
| C[C@H]1C[C@@](C)(O)N(S)P1O | 0.0 |
| CC1(O)CCCP(O)N1S | 1.9 ± 0.7 |
| C[C@H]1C[C@@](C)(O)N(PO)S1 | 10.8 ± 0.7 |
| C=CCC(C)(O)N(S)PO | 30.7 ± 0.7 |

| isomer | energy |
|---|---|
| C#CCC(=C)C=O | 0.0 |
| C#C/C=C/C(=C)O | 3.6 ± 0.3 |
| C#C/C=C\C(=C)O | 3.6 ± 0.3 |
| C#CCC1CC1=O | 23.9 ± 0.3 |
| C=C=COC1=CC1 | 57.2 ± 0.3 |

| isomer | energy |
|---|---|
| C[C@H]1CCOC[C@@H]1Cl | 0.0 |
| C[C@@H]1[C@@H](Cl)CO[C@H]1C | 2.1 ± 0.6 |
| C[C@@H]1[C@@H](Cl)CO[C@@H]1C | 2.9 ± 0.6 |
| C=C[C@H](C)[C@@H](Cl)CO | 13.9 ± 0.6 |

| isomer | energy |
|---|---|
| CPN(C)CCNB(C)N | 0.0 |
| CPN(C)CCN(C)BN | 16.4 ± 0.7 |
| CPN(C)CC[NH+](C)[BH-]=N | 58.9 ± 0.7 |

| isomer | energy |
|---|---|
| COC(=O)/C(O)=C(/C)O | 0.0 |
| COC(=O)C(=O)C(C)O | 5.4 ± 0.4 |
| CO[C@]1(O)O[C@@H](C)C1=O | 28.4 ± 0.4 |

| isomer | energy |
|---|---|
| C=[S+]/N=C(\[O-])CC(=O)O | 0.0 |
| CSN1OC(=O)CC1=O | 13.7 ± 0.7 |
| CSn1oc(=O)cc1O | 22.0 ± 0.7 |
| CSn1oc(O)cc1=O | 25.4 ± 0.7 |
| CSN(O)C(=O)C=C=O | 35.8 ± 0.7 |

| isomer | energy |
|---|---|
| C=CC#CC(C)(N)F | 0.0 |
| CC(N)=C=C=CCF | 10.1 ± 0.6 |
| CC=C=C1NC1(C)F | 24.2 ± 0.6 |
| CC1(F)[C-]=C=CC[NH2+]1 | 65.9 ± 0.6 |

| isomer | energy |
|---|---|
| C=C(C=O)c1ccc(C#N)cc1 | 0.0 |
| N#Cc1ccc(C2CC2=O)cc1 | 22.7 ± 0.8 |
| N#CC1=CC/C(=C\C=C=O)C=C1 | 27.4 ± 0.8 |

| isomer | energy |
|---|---|
| N=C1CCCC1O | 0.0 |
| NC1(C=O)CCC1 | 17.9 ± 0.5 |
| CCCC(N)=C=O | 20.5 ± 0.5 |
| OC1NC12CCC2 | 37.4 ± 0.5 |